Computed activation energies (gas phase, no zero-point energy; relative to separate molecules; closed-shell steps only)

**CCC(CC)CCO**

| product | barrier (kJ/mol) |
|---|---|
| C=CC(CC)CC.O | 296 ± 1 |
| C=O.CCC(C)CC | 380 ± 9 |
| CCC1(CC)CC1.O | 407 ± 1 |
| CCC(CC)C(C)O | 417 ± 1 |

**C=C1CC1=S.CSC#CCCl**

| product | barrier (kJ/mol) |
|---|---|
| C[S+]=C=C(CCl)CC1=C([S-])C1 | 67 ± 3 |
| C=C1CC1SC(=C=CCl)SC | 89 ± 3 |
| CSC(=C=CCl)C1(C)CC1=S | 119 ± 3 |

**N#C[C@H]1C[C@@H]1O.NC1=C(O)C1Cl**

| product | barrier (kJ/mol) |
|---|---|
| N=C1[C@H](Cl)[C@]1(O)C(=N)[C@H]1C[C@@H]1O | 138 ± 4 |